Isomers, calculated energies in eV (gas phase, no zero-point energy; best shapes found)

| isomer | energy |
|---|---|
| CC(=O)C1CCN=N1 | 0.00 |
| O=CCN1CCC=N1 | 0.41 ± 0.02 |
| OC[C@H]1[C@H]2CN=N[C@@H]12 | 1.08 ± 0.02 |
| C1C[C@H]([C@H]2CO2)N=N1 | 1.27 ± 0.02 |
| C1C[C-](C2CO2)[NH+]=N1 | 2.16 ± 0.02 |

---

| isomer | energy |
|---|---|
| C=C=C(Br)C(C)(C)C=N | 0.00 |
| C#C[C@]1(Br)[C@@H](N)C1(C)C | 0.54 ± 0.03 |
| CC(C)=CNCC#CBr | 0.70 ± 0.03 |

---

| isomer | energy |
|---|---|
| CBC(=C\C)/N=C/NCC | 0.00 |
| CBC1=NCN(CC)CC1 | 0.07 ± 0.03 |
| C=C/C(BC)=N\CNCC | 0.86 ± 0.03 |
| C=C[BH-](C)C#[N+]CNCC | 0.86 ± 0.03 |
| CCNC/N=C1/B(C)C1C | 1.74 ± 0.03 |

---

| isomer | energy |
|---|---|
| CO/C(=C\N)C(O)=S | 0.00 |
| COC(=C=S)C(N)O | 1.20 ± 0.02 |
| C=[O+]/C(=C/[S-])C(N)O | 2.09 ± 0.09 |

---

| isomer | energy |
|---|---|
| CC(=O)CC(=O)CO/C=N/O | 0.00 |
| C=C(C)OC(=O)CO/C=N/O | 0.21 ± 0.03 |
| C=C(C)OC(=O)COCN=O | 1.12 ± 0.03 |
| C=C(C)O/C(O)=C\O/C=N/O | 1.38 ± 0.03 |

---

| isomer | energy |
|---|---|
| O=C1NN=C(Cl)C2=C=C12 | 0.00 |
| O=C1N=NC(Cl)=C2C=C12 | 0.08 ± 0.03 |
| O=C=N/N=C(/Cl)C1=C=C1 | 0.23 ± 0.03 |
| O=C1C2=C3C(Cl)=NN1C23 | 1.28 ± 0.03 |